Calculated relative energies of isomers, kcal/mol (electronic energies, gas phase; best shapes found; ±0.6 kcal/mol)

| isomer | energy |
|---|---|
| N=CCCC(Cl)CF | 0.0 |
| CCC(Cl)(C=N)CF | 1.4 |
| N[C@H]1CC[C@]1(Cl)CF | 3.7 |

---

| isomer | energy |
|---|---|
| CC(C=O)[SiH2]NCO | 0.0 |
| C=C(CO)[SiH2]NCO | 15.7 |
| CC1([SiH2]NCO)CO1 | 26.0 |
| C/C(CO)=[SiH]/NCO | 34.5 |

---

| isomer | energy |
|---|---|
| C=CBCN=C=N | 0.0 |
| CC1BCN1C#N | 7.9 |
| BCN(C#N)C=C | 11.7 |

---

| isomer | energy |
|---|---|
| CC(C)(N)/C(N)=C(/Cl)CN | 0.0 |
| C=C(Cl)C(N)(N)C(C)(C)N | 1.0 |
| CC1(C)N[C@]1(N)[C@H](Cl)CN | 8.2 |

---

| isomer | energy |
|---|---|
| C/C=C(/C)C(=N)SC | 0.0 |
| CSC(C)C(C)=C=N | 13.5 |
| CS[C@H](C)[C@@]1(C)C=N1 | 29.9 |

---

| isomer | energy |
|---|---|
| CC1CNC(=N)N1C | 0.0 |
| CN1CCCNC1=N | 3.9 |
| CC(CN)N(C)C#N | 17.8 |
| C=CCN/C(N)=N/C | 18.8 |
| CNC(C)CNC#N | 19.3 |
| CNC(C)CN=C=N | 23.7 |

---

| isomer | energy |
|---|---|
| CC1(O)OCO/C1=N/O | 0.0 |
| CC(=O)/C(=N\O)OCO | 3.0 |
| C[C@]1(O)OCO[C@@H]1N=O | 16.7 |

---

| isomer | energy |
|---|---|
| CC1=C(C)N(SO)CS1 | 0.0 |
| C=C=C(C)N(CS)SO | 32.9 |
| C=C[C-](C)N1CS[S+]1O | 41.2 |
| C=C=C(C)[NH+](C[S-])SO | 64.4 |

---

| isomer | energy |
|---|---|
| CCC(=O)[C@H]1OC[C@H](N)CS1 | 0.0 |
| CC[C@]1(O)[C@H]2OC[C@H](N)[C@@H]1S2 | 8.2 |
| CCC(=O)C(OCC=N)SC | 18.2 |
| CC/C(O)=C/OCC(N)C=S | 26.4 |
| [CH2-][OH+]C(S/C=C\N)C(=O)CC | 89.1 |

---

| isomer | energy |
|---|---|
| CC[C@@H]1[C@H](S)C=N[C@]1(C)Cl | 0.0 |
| C=C(Cl)[C@H](CC)[C@H](S)C=N | 19.4 |
| CC/C=C(\Cl)CN/C=C\S | 23.2 |